Lowest calculated barriers found (electronic energies, gas phase; products apart; closed-shell steps only; ±0.6 kcal/mol)

Start: C[C@@H](CS)[C@@](C)(O)C#N
- CC(=O)C(C)CS.[C-]#[NH+]: activation energy 61.6 kcal/mol, ΔE 28.7 kcal/mol
- C[C@H]1CSN[C][C@]1(C)O: activation energy 69.4 kcal/mol, ΔE 44.8 kcal/mol
- C/C=C/S.CC(O)=C=N: activation energy 71.4 kcal/mol, ΔE 55.5 kcal/mol
- C=C(C#N)C(C)CS.O: activation energy 72.3 kcal/mol, ΔE 12.9 kcal/mol  (loss of water)
- C/C(C#N)=C(\C)CS.O: activation energy 75.0 kcal/mol, ΔE 8.3 kcal/mol  (loss of water)